Computed reactant, transition state and product (gas phase, electronic energies; machine-learned potential, ±0.7 kcal/mol)

CC#C[C@H](C(=O)Br)[C@H]1CN1 → Br.CC#CC(=C=O)C1CN1 (loss of hydrogen bromide)

18
reactant, positions in Å
C 0.2 2.7 1.9
C -0.0 1.7 0.8
C -0.2 0.9 -0.0
C -0.4 -0.1 -1.1
C -1.9 -0.5 -1.1
O -2.8 -0.2 -0.4
Br -2.3 -1.5 -2.8
C 0.4 -1.4 -0.9
C 1.5 -1.5 0.0
N 0.2 -2.0 0.4
H -0.2 2.3 2.8
H -0.4 3.6 1.6
H 1.2 3.0 2.0
H -0.1 0.3 -2.0
H 0.4 -2.0 -1.8
H 1.8 -0.6 0.6
H 2.3 -2.1 -0.2
H 0.2 -3.0 0.3

18
transition state, 40.1 kcal/mol above the reactant
C 0.5 3.0 1.5
C 0.1 1.9 0.7
C -0.2 0.9 0.1
C -0.6 -0.2 -0.7
C -2.0 -0.6 -0.5
O -3.1 -0.8 -0.4
Br -1.4 -0.7 -3.6
C 0.2 -1.5 -0.6
C 1.4 -1.6 0.2
N 0.1 -2.3 0.6
H 0.2 2.9 2.6
H -0.1 3.9 1.2
H 1.5 3.2 1.4
H -0.7 -0.0 -1.9
H 0.2 -2.1 -1.6
H 1.6 -0.7 0.8
H 2.2 -2.2 -0.1
H 0.2 -3.3 0.4

18
product, 20.1 kcal/mol relative to the reactant
C 0.2 3.4 -0.4
C -0.2 2.0 -0.1
C -0.5 0.8 0.2
C -0.8 -0.5 0.5
C -1.9 -0.8 1.1
O -2.9 -1.1 1.7
Br 0.4 0.4 -3.4
C 0.2 -1.6 0.1
C 1.1 -2.2 1.1
N -0.1 -2.9 0.8
H 0.3 4.0 0.5
H -0.6 3.8 -1.0
H 1.1 3.4 -0.9
H -0.0 0.8 -2.0
H 0.4 -1.7 -0.9
H 1.2 -1.8 2.1
H 2.1 -2.6 0.7
H 0.1 -3.7 0.2

Bond lengths, start to saddle to product (Å; atoms in order): C4-H14 1.09, 1.20, 2.99; C5-Br7 1.98, 3.19, 5.19; Br7-H14 2.89, 1.95, 1.43


C[C@@H]1OC[C@]1(NS)OF → C[C@@H]1OC[C@@](F)(NS)O1

17
reactant, positions in Å
C 2.3 -0.1 -0.2
C 0.9 0.3 -0.6
O 0.6 1.7 -0.4
C -0.7 1.3 0.2
C -0.3 -0.2 0.2
N -1.2 -1.1 -0.4
S -2.8 -1.1 0.0
O 0.2 -0.6 1.4
F -1.0 -0.7 2.3
H 3.0 0.5 -0.8
H 2.5 -1.1 -0.3
H 2.4 0.2 0.9
H 0.8 0.0 -1.7
H -1.5 1.5 -0.5
H -0.9 1.7 1.1
H -0.8 -2.1 -0.4
H -3.4 -0.8 -1.2

17
transition state, 15.3 kcal/mol above the reactant
C 2.4 0.2 -0.5
C 0.9 0.4 -0.6
O 0.5 1.6 -0.1
C -0.8 1.2 0.4
C -0.5 -0.3 0.4
N -1.4 -1.2 -0.0
S -3.0 -0.9 -0.5
O 0.4 -0.7 1.2
F -0.5 -1.1 2.7
H 2.9 0.8 -1.2
H 2.6 -0.9 -0.8
H 2.7 0.4 0.5
H 0.4 0.2 -1.6
H -1.6 1.4 -0.3
H -1.0 1.6 1.4
H -1.2 -2.1 0.4
H -2.8 -1.1 -1.8

17
product, -101.7 kcal/mol relative to the reactant
C 2.7 0.2 -0.1
C 1.2 0.2 -0.4
O 0.6 1.4 -0.1
C -0.8 1.0 0.0
C -0.7 -0.4 0.5
N -1.7 -1.3 -0.1
S -3.3 -0.9 0.2
O 0.5 -0.8 0.3
F -0.9 -0.4 1.9
H 3.2 1.0 -0.6
H 3.1 -0.7 -0.3
H 2.8 0.4 1.0
H 1.1 0.0 -1.5
H -1.2 1.0 -1.0
H -1.3 1.7 0.7
H -1.5 -2.2 0.2
H -3.7 -0.7 -1.0

Changing bonds at start, saddle and product (Å; atoms numbered as listed): C2-C5 1.55, 1.90, 2.27; O8-F9 1.45, 1.79, 2.23; C2-O8 2.36, 2.21, 1.43; C5-F9 2.28, 2.41, 1.39